[1,3] hydrogen shift, calculated barrier and reaction energy (gas phase, electronic energies; closed-shell steps only)

(barrier, reaction energy; kcal/mol)
COC(=O)/C(=C/N)[SiH2]O → COC(=O)C(C=N)[SiH2]O: 60.1 ± 0.6, 6.3 ± 0.6
C=N[C@@H](C#N)[C@@](C)(S)NS → C=N[C@@H](C#N)[C@@](C)([S-])[NH2+]S: 34.5 ± 0.7, 23.3 ± 0.7
C[C@@H]1CO[C@H](F)C(=O)O1 → CC1COC(F)=C(O)O1: 81.3 ± 0.6, 27.0 ± 0.7
C[C@@H](S[C@@H](N)C=O)[C@@H](F)P → C[C@@H](S/C(N)=C\O)[C@@H](F)P: 72.8 ± 0.7, 5.5 ± 0.7
C=C(C)C(C)/N=C(/N)C#CBr → C=C(C)C(C)NC(=N)C#CBr: 45.8 ± 0.8, -0.8 ± 0.8
C#C/C(N)=C(\O)NN → C#C/C(N)=C(\[O-])[NH2+]N: 39.7 ± 0.6, 15.7 ± 0.6
CC([NH3+])C(=O)O → CC([NH3+])=C(O)O: 73.5 ± 0.5, 21.2 ± 0.4
CC([NH3+])c1cccs1 → C[C@@H](N)[C@@H]1C=CC=[S+]1: 44.6 ± 0.6, 22.0 ± 0.6
OC/N=C(/CO)CC=S → OC/N=C(\C=C/S)CO: 57.7 ± 0.6, -1.0 ± 0.6
CC[C@@H](NC)[C@H](F)S → CCC([NH2+]C)[C-](F)S: 61.8 ± 0.6, 59.9 ± 0.6
CCN[C@@]1(C)OC[C@@H](S)[Si@@H]1S → CC[NH2+][C@@]1(C)OC[C@@H](S)[Si-]1S: 51.7 ± 0.8, 25.9 ± 0.8
C[C@@]12CC[C@@H](CC1=O)C2 → C[C@@]12CC[C@@H](C=C1O)C2: 78.3 ± 0.4, 17.5 ± 0.4
C=NC(S)(OC)OCC → C=[NH+]C([S-])(OC)OCC: 32.5 ± 0.6, 16.7 ± 0.6
[BH3-]O/C(CC(C)C)=[O+]\C → [BH3-][OH+]/C(=C\C(C)C)OC: 92.1 ± 0.7, 33.8 ± 0.6
S=C1CCOCN1 → SC1=NCOCC1: 35.1 ± 0.5, 6.9 ± 0.5
C=C=C(NN)C(C)=O → C=C/C(=N/N)C(C)=O: 50.0 ± 0.6, -21.2 ± 0.6
CC1=CC(C)/C1=C\[SiH3] → CC1=CC(C)=C1C[SiH3]: 87.6 ± 0.6, 32.8 ± 0.6
O=C/C=C(\F)CS → OC=C=C(F)CS: 70.0 ± 0.5, 25.8 ± 0.5
CC(OCF)C(=S)S → CC(OCF)=C(S)S: 62.3 ± 0.6, 9.6 ± 0.6
CC1(C)N=C1S → CC1(C)NC1=S: 51.1 ± 0.4, -4.0 ± 0.4